Lowest calculated barriers found (electronic energies, gas phase; closed-shell steps only; machine-learned potential)

N#Cc1ccc(-c2c[nH]c(=O)nc2N)cc1
* N#Cc1ccc(-c2cnc(O)nc2N)cc1, barrier 36.8 ± 1.1 kcal/mol   ΔE -1.4 ± 1.1 kcal/mol

CN(C)c1c[nH]c(=O)nc1N
* CN(C)c1cnc(O)nc1N, barrier 37.0 ± 0.8 kcal/mol   ΔE -1.1 ± 0.8 kcal/mol
* CN(C)c1c[nH]c(=O)[nH]c1=N, barrier 44.6 ± 0.8 kcal/mol   ΔE 0.9 ± 0.8 kcal/mol
* CN(C)c1cnc(=O)[nH]c1N, barrier 71.7 ± 0.8 kcal/mol   ΔE 7.7 ± 0.8 kcal/mol

COc1c[nH]c(=O)nc1N
* COc1cnc(O)nc1N, barrier 37.1 ± 0.7 kcal/mol   ΔE -1.8 ± 0.7 kcal/mol
* COc1c[nH]c(=O)[nH]c1=N, barrier 45.0 ± 0.7 kcal/mol   ΔE 0.4 ± 0.7 kcal/mol
* COc1cnc(=O)[nH]c1N, barrier 72.9 ± 0.7 kcal/mol   ΔE 9.5 ± 0.7 kcal/mol
* COC(C=N)C(=N)N=C=O, barrier 92.0 ± 0.7 kcal/mol   ΔE 31.3 ± 0.7 kcal/mol

Nc1nc(=O)[nH]cc1CC(=O)O
* Nc1nc(O)ncc1CC(=O)O, barrier 36.6 ± 0.8 kcal/mol   ΔE -1.5 ± 0.8 kcal/mol
* NC12NC(=O)NC=C1CC(=O)O2, barrier 57.3 ± 0.9 kcal/mol   ΔE 12.2 ± 0.8 kcal/mol
* NC1=NC(=O)N[C@@H]2OC(O)=C[C@H]12, barrier 72.7 ± 0.8 kcal/mol   ΔE 29.5 ± 0.8 kcal/mol
* Nc1[nH]c(=O)ncc1CC(=O)O, barrier 73.7 ± 0.8 kcal/mol   ΔE 6.1 ± 0.8 kcal/mol
* N=C1N=C([O-])[NH+]=CC1CC(=O)O, barrier 83.3 ± 0.8 kcal/mol   ΔE 39.8 ± 0.8 kcal/mol

C=C(C)c1c[nH]c(=O)nc1N
* C=C(C)c1cnc(=O)[nH]c1N, barrier 72.7 ± 0.8 kcal/mol   ΔE 6.3 ± 0.8 kcal/mol
* C[C@@H]1C[C@]12C=[NH+]C([O-])=NC2=N, barrier 80.7 ± 2.2 kcal/mol   ΔE 41.3 ± 0.8 kcal/mol
* C=C(C)C1C=[NH+]C([O-])=NC1=N, barrier 81.6 ± 0.8 kcal/mol   ΔE 42.5 ± 0.8 kcal/mol

Nc1nc(=O)[nH]cc1C=O
* Nc1nc(O)ncc1C=O, barrier 35.7 ± 0.7 kcal/mol   ΔE -0.9 ± 0.7 kcal/mol
* Nc1[nH]c(=O)ncc1C=O, barrier 75.1 ± 0.7 kcal/mol   ΔE 3.7 ± 0.7 kcal/mol
* N=CC(C=O)C(=N)N=C=O, barrier 104.3 ± 0.8 kcal/mol   ΔE 45.5 ± 0.7 kcal/mol

Nc1nc(=O)[nH]cc1-c1ccccc1
* N=c1[nH]c(=O)[nH]cc1-c1ccccc1, barrier 43.0 ± 1.0 kcal/mol   ΔE 0.9 ± 1.0 kcal/mol
* Nc1[nH]c(=O)ncc1-c1ccccc1, barrier 74.0 ± 1.0 kcal/mol   ΔE 7.0 ± 1.0 kcal/mol

Cc1ccc(-c2c[nH]c(=O)nc2N)cc1
* Cc1ccc(-c2cnc(=O)[nH]c2N)cc1, barrier 73.9 ± 1.1 kcal/mol   ΔE 7.1 ± 1.1 kcal/mol
* CC1=C[C@@H]2Nc3nc(=O)[nH]cc3[C@H]2C=C1, barrier 91.9 ± 2.3 kcal/mol   ΔE 33.2 ± 1.1 kcal/mol